Computed reactions and barriers (gas phase, electronic energies; relative to separate molecules)

reactant: CC(C(C)Cl)=[NH:2].CC(F)=[C:1]=S
product: C/C(C(C)Cl)=[NH+:2]/[C:1]([S-])=C(/C)F
bonds: formed C1–N2
barrier: 0.11 ± 0.03 eV
reaction energy: -0.67 ± 0.03 eV

reactant: CC(C(C)Cl)=[NH:2].CC(F)=[C:1]=S
product: C/C(F)=[C:1]([S-])\[NH+:2]=C(\C)C(C)Cl
bonds: formed C1–N2
barrier: 0.16 ± 0.03 eV
reaction energy: -0.49 ± 0.03 eV

---

reactant: CC/[CH:1]=N/C=C1/[S:2][P:3]1C
product: CC[CH:1]1N=CC(=[S:2])[P:3]1C
bonds: broken S2–P3; formed C1–P3
barrier: 1.30 ± 0.03 eV
reaction energy: -0.41 ± 0.03 eV

reactant: CC/C=N/[CH:1]=C1/[S:2][P:3]1[CH3:4]
product: CC/C=N/[CH2:1]C(=[S:2])[P:3]=[CH2:4]
bonds: broken S2–P3, C4–H5; formed C1–H5
barrier: 3.06 ± 0.09 eV
reaction energy: +0.91 ± 0.03 eV